Calculated barriers (gas phase, electronic energies; from a machine-learned potential, ±0.02 eV)

Reactions of CC=C=C=C(OC)C(C)C=O
  CO[C@]12C#C[C@@H](C)O[C@H]1[C@H]2C   barrier 2.11 eV
  C/C=C\C#CC(C)C=O.C=O   barrier 2.13 eV  (loss of formaldehyde)
  CO[C@]12C#C[C@@H](C)[C@H](O1)[C@H]2C   barrier 2.79 eV
  CC=C=C/C(OC)=C(\C)C=O   barrier 2.83 eV  ([1,3] hydrogen shift)
  CO[C@H]1C#C[C@@H](C)C(=O)[C@H]1C   barrier 3.34 eV